Computed reactions, easiest found (gas phase, no zero-point energy; reactants and products apart; closed-shell steps only)

From CC(=O)[C@](C)(F)[C@@H]1COON1

| product | barrier (kcal/mol) | reaction energy (kcal/mol) |
|---|---|---|
| C=O.CC(=O)C(C)(F)/C=[NH+]/[O-] | 20.8 ± 2.1 | -16.9 ± 0.8 |
| C/C(O)=C(\C)F.C1=NOOC1 | 54.8 ± 0.8 | 24.7 ± 0.8 |
| C=C(C(C)=O)C1COON1.F | 64.6 ± 0.8 | 12.8 ± 0.8 |
| C=C(O)[C@](C)(F)[C@@H]1COON1 | 72.2 ± 0.8 | 13.2 ± 0.8 |

From C/C=C1\NC1(C)F

| product | barrier (kcal/mol) | reaction energy (kcal/mol) |
|---|---|---|
| C[C@H]1C(=N)[C@]1(C)F | 38.0 ± 2.1 | 1.6 ± 0.5 |
| C/C=C1N=C\1C.F | 54.1 ± 0.5 | 17.2 ± 0.5 |
| C=C1N/C1=C\C.F | 67.3 ± 0.5 | 24.9 ± 0.5 |
| C/C=C\N=C(/C)F | 69.2 ± 0.5 | -26.9 ± 0.5 |
| C=CC1=C(C)N1.F | 85.7 ± 0.6 | 38.5 ± 0.5 |

From O=CC1CO1.[BH2-]1C2[NH+]=CN12

| product | barrier (kcal/mol) | reaction energy (kcal/mol) |
|---|---|---|
| OC(C1CO1)[N+]12[BH2-]C1N=C2 | 33.1 ± 0.7 | -17.9 ± 0.7 |

From CCC(=N)C1CN(C)C=N1

| product | barrier (kcal/mol) | reaction energy (kcal/mol) |
|---|---|---|
| CCC1=N[C@H]2N[C@@H]1CN2C | 55.0 ± 0.7 | 10.0 ± 0.7 |
| CCC#N.CN1CC=NC1 | 58.3 ± 0.7 | 17.6 ± 0.7 |
| C/C=C(\N)C1CN(C)C=N1 | 71.0 ± 0.7 | 1.6 ± 0.7 |
| CCC=N.Cn1ccnc1 | 78.5 ± 0.7 | 6.4 ± 0.7 |
| C.CCC(=N)C1=NC=NC1 | 80.7 ± 0.7 | 5.3 ± 0.7 |
| CCC(=N)/C(C)=N/C=N/C | 83.7 ± 0.7 | 10.0 ± 0.7 |
| CC=C=N.CN1CC=NC1 | 84.3 ± 0.7 | 45.0 ± 0.7 |

From C=C(CO)/N=C/SC

| product | barrier (kcal/mol) | reaction energy (kcal/mol) |
|---|---|---|
| CSC1CC(CO)=N1 | 36.1 ± 0.6 | 7.8 ± 0.6 |
| C=C1COC(SC)N1 | 59.4 ± 0.6 | -5.0 ± 0.6 |
| CS/C=N/C(C)C=O | 61.0 ± 0.6 | -6.0 ± 0.6 |
| C=C=NCSC.C=O | 66.8 ± 0.6 | 33.4 ± 0.6 |
| C/C(CO)=N\C1CS1 | 68.9 ± 0.6 | -3.3 ± 0.6 |
| CC/C(CO)=N\C=S | 80.2 ± 2.1 | -3.0 ± 0.6 |

From N#Cc1cc[nH]n1.[S-]C1=NC[O+]=C1

| product | barrier (kcal/mol) | reaction energy (kcal/mol) |
|---|---|---|
| N#Cc1ccn[nH]1.Sc1cocn1 | 6.4 ± 0.9 | -35.6 ± 0.9 |
| S=C1N=COC1/N=C/c1cc[nH]n1 | 19.1 ± 0.9 | -40.8 ± 0.9 |

From C=COCCF.O=C(O)Br

| product | barrier (kcal/mol) | reaction energy (kcal/mol) |
|---|---|---|
| CC(OCCF)OC(=O)Br | 15.2 ± 0.7 | -20.6 ± 0.7 |
| O=C(Br)OCCOCCF | 41.4 ± 0.7 | -11.5 ± 0.7 |
| O=C(Br)C(CO)OCCF | 61.9 ± 0.7 | -9.0 ± 0.7 |

From N=NC(N)(CF)NS

| product | barrier (kcal/mol) | reaction energy (kcal/mol) |
|---|---|---|
| N=C(CF)NS.N=N | 55.2 ± 0.8 | 14.2 ± 0.6 |
| N=NC(=N)CF.NS | 63.1 ± 0.6 | 20.0 ± 0.6 |

From BrC1C=NC1.CC(O)/C=C/S

| product | barrier (kcal/mol) | reaction energy (kcal/mol) |
|---|---|---|
| C[C@H](O)[C@@H](C=S)[C@H]1NC[C@@H]1Br | 9.7 ± 0.8 | -23.1 ± 0.8 |
| C[C@H](O)C[C@H](S)[C@@H]1N=C[C@@H]1Br | 33.5 ± 0.8 | -26.7 ± 0.8 |

From C=C1C(P)=CSC1N

| product | barrier (kcal/mol) | reaction energy (kcal/mol) |
|---|---|---|
| C=C(C=N)/C(P)=C\S | 34.4 ± 0.6 | 17.8 ± 0.6 |
| C=C(C=N)C(P)C=S | 47.1 ± 0.6 | 19.5 ± 0.6 |
| CC1=C([PH-])C=[S+]C1N | 53.8 ± 0.6 | 32.0 ± 2.1 |
| NC1C/C1=C(\P)C=S | 55.8 ± 0.6 | 38.0 ± 0.6 |

From C=C/N=C(/C)Cl.CN1[C]C=CC1

| product | barrier (kcal/mol) | reaction energy (kcal/mol) |
|---|---|---|
| C=[N+]1[C-]=C[C@H](C/C=N/[C@@H](C)Cl)C1 | 55.4 ± 2.2 | 2.0 ± 0.8 |
| CC(Cl)/N=C/CC1=CCN(C)[C]1 | 70.2 ± 0.9 | -22.1 ± 0.9 |

From OCC1=COC1=S

| product | barrier (kcal/mol) | reaction energy (kcal/mol) |
|---|---|---|
| O=CC(=C=S)CO | 5.4 ± 0.5 | -24.0 ± 0.5 |
| C#CCO.O=C=S | 41.7 ± 0.5 | -18.1 ± 0.5 |
| SC12OC=C1CO2 | 66.7 ± 0.5 | 40.7 ± 0.5 |